Isomers, calculated energies in kJ/mol (gas phase, electronic energies; best shapes found; from a machine-learned potential, ±3 kJ/mol)

| isomer | energy |
|---|---|
| C[C@H](F)[Si@]1(C)NC=CO1 | 0 |
| C[C@H](F)[Si@]1(C)N[C]CO1 | 134 |
| C[C@H](F)[Si@@H](C)/N=C\C=O | 194 |
| C[C@H](F)[Si@]1(C)NC[C]O1 | 205 |

---

| isomer | energy |
|---|---|
| C[C@H]1C=C(C#CCl)[C@](O)(Cl)C1 | 0 |
| CC(/C=C/C#CCl)CC(=O)Cl | 18 |
| CC(C=C=C=CCl)CC(=O)Cl | 26 |
| O[C@@]1(Cl)C[C@H]2C[C@H]2C1=C=CCl | 26 |
| CC(C)/C=C(/C#CCl)C(=O)Cl | 34 |
| C[C@@H]1C[C@]2(Cl)O[C@]2(C#CCl)C1 | 74 |

---

| isomer | energy |
|---|---|
| CC1(C)SC1S | 0 |
| C=C(C)C(S)S | 23 |
| C[C@]1(S)C[C@@H]1S | 46 |

---

| isomer | energy |
|---|---|
| CCCC/C=C(\O)NCN | 0 |
| CCCC/C=C(\[O-])[NH2+]CN | 77 |
| CCCC/[C-]=C(\O)[NH2+]CN | 284 |